[1,3] hydrogen shift: 4 computed examples (gas phase, no zero-point energy; closed-shell steps only)

(barrier, reaction energy; kcal/mol)
- C=C(C)CC(=S)C(C)N → C=C(C)/C=C(/S)C(C)N: 60 ± 1, 4 ± 1
- CCN(C[SiH3])/C(N)=C/Cl → CC[NH+](C[SiH2-])/C(N)=C/Cl: 56 ± 1, 50 ± 1
- CC(=O)[C@H]1C=C[C@@H](Cl)C=C1 → CC(=O)C1C=CC(Cl)=CC1: 116 ± 2, 0 ± 1
- CCC(C=O)/C(C)=N/C → CC/C(C=O)=C(\C)NC: 49 ± 1, -9 ± 1